Isomers, calculated energies in kcal/mol (gas phase, electronic energies; best shapes found; ±0.4 kcal/mol)

| isomer | energy |
|---|---|
| N=C[C@@H]1N[C@H]1CCS | 0.0 |
| NC1[CH-][NH+]=CCCS1 | 12.9 |
| N[C@H]1SCC[C@@H]2N[C@@H]12 | 15.7 |

---

| isomer | energy |
|---|---|
| CC(=O)C#CF | 0.0 |
| O=CCC#CF | 5.3 |
| FC1=C=CCO1 | 15.6 |
| FC#CC1CO1 | 28.6 |